Calculated relative energies of isomers, kcal/mol (gas phase, electronic energies; best shapes found; ±0.7 kcal/mol)

C[C@H]1C[C@@H]2C(=O)[C@@]1(Cl)[C@H]2C  0.0
C=C(C)[C@@]1(Cl)C(=O)C[C@@H]1C  8.1
CC(C)=C(Cl)C(C)C=C=O  10.0
C=C(C)[C@H](Cl)[C@@H](C)C=C=O  10.9
C=C(C)/C(Cl)=C(O)\C=C/C  12.4
C=C(C)[C@@]1(Cl)C(O)=C[C@@H]1C  19.9

CC(=O)N(N)CCO  0.0
CC(O)N(N)CC=O  19.8
CC1OOCCN1N  70.7
C=CN(N)C(C)OO  81.2

C=CN1CCC(C)=C1N  0.0
C=C/C(C)=C(N)\N=C/C  6.8
C/C=[N+]1/CCC(C)=C1[NH-]  27.8
C=C[NH+]1CCC(C)=C1[NH-]  42.8

CCSC1=C(C(=O)F)CC1  0.0
CCC(=C=O)CCC(F)=S  10.7
C[C@@H]1S[C@@]2(F)CC[C@@H]2C1=O  14.1
CCSC1(F)CCC1=C=O  21.9
CCSC1(F)CC=C1C=O  24.8